[4+2] cycloaddition: 6 computed examples (electronic energies, gas phase; relative to separate molecules; ±0.8 kcal/mol)

barrier, reaction energy in kcal/mol
C#CC(C)NC.C=C(O)C(=C)Br → CNC(C)C1=CCC(O)=C(Br)C1: 20.8, -66.9
C=CC=C.CN(C)CC#N → CN(C)CC1=NCC=CC1: 27.8, -22.4
C#CCCC#N.C=CC=C → C#CCCC1=NCC=CC1: 30.9, -22.1
C1=CCC=C1.COC(=O)CC#N → CO[C@@]1(CC#N)O[C@H]2C=C[C@@H]1C2: 32.9, +5.0
N#CCC=O.Nc1ccccc1 → N#CC[C@@H]1O[C@H]2C=C[C@@H]1C=C2N: 39.2, +18.3
N#CCC1CCC1.c1cc[nH]c1 → C1=C[C@@H]2N[C@H]1N=C2CC1CCC1: 40.2, +24.5